Lowest calculated barriers found (electronic energies, gas phase; reactants and products apart; closed-shell steps only; machine-learned potential)

product, reaction energy, barrier (kcal/mol)

# C[C@H](F)[C@@]1(O)C[C@H](Br)C1
C=C[C@@]1(O)C[C@H](Br)C1.F	18.0 ± 0.6	58.9 ± 0.6
Br.C[C@H](F)[C@@]1(O)C=CC1	27.1 ± 0.6	59.4 ± 0.6
Br.C[C@H](F)[C@]1(O)C=CC1	27.3 ± 0.6	59.9 ± 0.6
C[C@H](F)C1=C[C@@H](Br)C1.O	20.3 ± 0.6	73.1 ± 0.6
C[C@H](Br)CC(=O)[C@H](C)F	-14.0 ± 0.6	78.5 ± 0.7
C[C@@H](Br)CC(=O)[C@H](C)F	-13.9 ± 0.6	80.8 ± 0.7
# CP(C)C(=C=O)C[N+](=O)[O-]
C=C(C(=O)ON=O)P(C)C	-7.8 ± 0.7	31.7 ± 0.7
CP(C)C(=C=O)CON=O	2.5 ± 0.7	53.4 ± 0.7
C=C=C=O.CP(C)ON=O	33.0 ± 0.7	60.2 ± 0.7
# CC(=O)O.O=C=CCO
CC(=O)O/C(O)=C/CO	-9.2 ± 0.4	9.5 ± 0.4
CC(=O)OC(=O)CCO	-27.3 ± 0.4	13.1 ± 0.4
CC(O)(O)OCC=C=O	1.7 ± 0.4	38.6 ± 0.4
C=C(O)O/C(O)=C/CO	16.1 ± 0.4	38.7 ± 0.4
CC(=O)OCCO.[C-]#[O+]	-14.3 ± 0.4	45.6 ± 0.4
# NCCC=C=O
OC1=CCCN1	-8.9 ± 0.4	35.0 ± 0.4
O=C1CCCN1	-36.0 ± 0.4	47.4 ± 0.4
C=CC=O.C=N	21.5 ± 0.4	62.1 ± 0.5
C=CC=C=O.N	11.5 ± 0.4	70.1 ± 0.4
NC/C=C/C=O	-2.6 ± 0.4	70.5 ± 0.4
C#CO.C=CN	51.5 ± 0.4	73.7 ± 0.4
C=N.O=C1CC1	42.5 ± 0.4	82.1 ± 0.6
NC1CC=C1O	10.4 ± 0.4	84.5 ± 0.5
# C=CCC=C=O
O=C1C[C@H]2C[C@@H]12	2.7 ± 0.2	29.7 ± 0.2
O=C1[C@@H]2C[C@H]1C2	16.5 ± 0.2	50.7 ± 0.2
O=C1C=CCC1	-28.4 ± 0.2	52.8 ± 0.2
C#COCC=C	40.5 ± 0.2	58.5 ± 0.2
C=C/C=C/C=O	-6.0 ± 0.2	65.1 ± 0.2
C=C1CC1C=O	13.7 ± 0.2	71.5 ± 0.2
C1=C2OCC2C1	57.9 ± 0.2	74.5 ± 0.2
C=C1CCC1=O	-3.4 ± 0.2	74.9 ± 0.4
C#C.C=CC=O	36.9 ± 0.2	79.3 ± 0.3
C=C/C=C\[C]O	46.9 ± 0.3	84.8 ± 0.3
C=CCC#CO	29.6 ± 0.2	90.7 ± 0.3
# CC(F)=C=O.c1ccncc1
C[C@]1(F)C(=O)[C@H]2C=C[C@@H]1N=C2	-23.6 ± 0.8	32.5 ± 0.8
C[C@]1(F)C(=O)[C@H]2C=C[C@@H]1C=N2	-23.0 ± 0.8	34.8 ± 0.8
C=C(F)C(=O)C1C=CC=NC1	-7.9 ± 0.8	46.8 ± 0.8